Calculated reaction energies (electronic energies, gas phase; products apart, ions in contact; closed-shell steps only)

**C[C@H]1S[C@H]1CBr**

| product | reaction energy (kcal/mol) |
|---|---|
| C/C(S)=C\CBr | 3.5 ± 0.4 |
| C=CC(S)CBr | 7.3 ± 0.4 |

* * *

**C/C(CO)=C(\N)P(C)CO**

| product | reaction energy (kcal/mol) |
|---|---|
| C/P=C(\N)C(C)CO.C=O | 18.1 ± 0.7 |
| C=[OH+].C[P-]/C(N)=C(/C)CO | 59.7 ± 2.1 |
| CP(CO)[C@H](N)[C@]1(C)CO1 | 14.6 ± 0.7 |
| C.CC(=C/O)/C(N)=P/CO | 10.4 ± 0.7 |

* * *

**C/C=C(\C=O)C(C)C**

| product | reaction energy (kcal/mol) |
|---|---|
| C=C/C(=C\O)C(C)C | 9.2 ± 0.3 |
| CC(C)[C@]12O[C@H]1[C@@H]2C | 52.8 ± 0.3 |